Easiest reactions found, calculated (gas phase, electronic energies; relative to separate molecules; products apart, ions in contact; closed-shell steps only; machine-learned potential)

product, reaction energy, barrier (kcal/mol)

# NCC1=C(N)C(N)NN1
N=C(CN)[C@]1(N)N[C@H]1N	-7.6 ± 0.6	43.0 ± 2.1  ([1,3] shift of a group)
N.NCc1n[nH]cc1N	-16.5 ± 0.6	46.5 ± 0.6  (loss of ammonia)
NC[C@H]1NN[C@@H]2N[C@@]21N	+13.7 ± 0.6	72.2 ± 0.6

---

# O=NOC(=O)C1=C(Cl)C1
O=C=O.O=NC1=C(Cl)C1	-14.7 ± 0.7	26.2 ± 0.6  (loss of carbon dioxide)
O=NO/C(O)=C1C=C/1Cl	+28.4 ± 0.6	65.2 ± 0.7  ([1,5] hydrogen shift)

---

# C/C(N)=C(\CCl)C(Br)CF
CC(=[NH2+])/C(=C\CF)CCl.[Br-]	+11.5 ± 0.7	14.7 ± 0.7  (dissociation)
CC(=N)/C(=C/Br)CCl.CF	+27.7 ± 0.7	72.8 ± 0.7  (loss of fluoromethane)
CC(=N)[C@H](CCl)[C@@H](Br)CF	+0.2 ± 0.7	79.8 ± 0.7

---

# C=NCF.O=c1ncc#c[nH]1
O=c1ncc(C/N=C\F)c[nH]1	-100.2 ± 0.8	2.6 ± 0.8  (addition)
N=C=C1C=NC(=O)N(CF)C1	-77.1 ± 0.8	24.5 ± 0.9
N=C=C1C=NC(=O)CN1CF	-63.6 ± 0.8	43.7 ± 0.8

---

# CC1(O)N/C1=C\N
C/C(O)=C(\[NH-])C=[NH2+]	+5.8 ± 2.1	25.8 ± 0.5  (ring opening)
C/C(O)=C(/[NH-])C=[NH2+]	-0.8 ± 0.5	31.0 ± 0.5  (ring opening)
CC1=NC/1=C\N.O	+22.2 ± 0.5	59.7 ± 0.5  (loss of water)
CC1(O)N=C1C=N.[H][H]	+29.9 ± 0.5	71.5 ± 0.5  (loss of hydrogen)

---

# COOC(C)=O.S=C1C2=CC12Br
C/[O+]=C1/C([S-])=C(Br)C1OC(C)=O	-111.2 ± 0.8	11.3 ± 0.8
COO[C@]1(C)OSC2=C3[C@H]1[C@]23Br	+32.4 ± 0.8	42.9 ± 0.8  ([4+2] cycloaddition)

---

# C=COCCC.N=C=C(Br)CN
CCCO[C@H](C)[C@](Br)(C#N)CN	-49.7 ± 0.8	17.3 ± 0.8  (addition)
CCCOCCC(=N)/C(Br)=C/N	-42.9 ± 0.8	31.8 ± 0.8  (addition)
CCCOC(C)NCC(Br)=C=N	-20.6 ± 0.8	54.4 ± 0.8  (addition)

---

# C=C(C=O)N=N.CN(N)C(=O)O
C=C(N=N)C(O)OC(=O)N(C)N	-7.2 ± 0.8	10.5 ± 0.8  (addition)
CN(N)C(O)OCC(=C=O)N=N	+18.7 ± 0.8	56.8 ± 0.8  (addition)

---

# ClC[C@]12C=C=CS[C@H]1O2
O=C/C(=C\C1=CS1)CCl	-10.6 ± 0.6	37.1 ± 0.6
C#C/C=C(\CCl)OC=S	-15.1 ± 0.7	41.9 ± 0.6
OC1SC#CC=C1CCl	+3.0 ± 0.7	58.4 ± 0.7

---

# C=C=C(C)[C@H](C)[C@@](C)(F)CC
C=CC(C)(F)CC.CC#CC	+21.9 ± 0.8	58.3 ± 0.8

---

# O=C(O)OC(O)P
O=C(O)O.O=CP	+10.4 ± 0.5	19.8 ± 0.5
O=C(O)O.OC=P	+12.5 ± 0.5	37.5 ± 0.5

---

# C=CC(OC#N)SC
C=CC(N=C=O)SC	-26.1 ± 0.6	25.7 ± 0.6  ([1,3] shift of a group)
C=C=CSC.N=C=O	+0.7 ± 0.6	34.0 ± 0.6  (loss of isocyanic acid)
CS[C@H]1C[C@@H]1N=C=O	-19.7 ± 0.6	37.6 ± 0.6